Calculated start, saddle point and product (electronic energies, gas phase; ±0.6 kcal/mol)

C=C=C1CCS/C1=C/C → C=CC1=C(C=C)SCC1 ([1,5] hydrogen shift)

Reactant (Å):
C 2.01 -1.78 -0.51
C 1.13 -0.94 -0.03
C 0.29 -0.09 0.53
C 0.14 0.01 2.04
C -1.16 0.76 2.31
S -1.24 2.03 1.01
C -0.54 0.91 -0.17
C -0.80 1.03 -1.49
C -0.24 0.16 -2.57
H 3.04 -1.49 -0.62
H 1.73 -2.77 -0.82
H 0.97 0.58 2.44
H 0.15 -0.98 2.50
H -2.03 0.10 2.22
H -1.17 1.25 3.28
H -1.47 1.83 -1.79
H 0.77 0.46 -2.85
H -0.86 0.22 -3.46
H -0.19 -0.88 -2.25

Transition state (Å), 27.3 kcal/mol above it:
C 1.79 -1.83 -0.48
C 0.76 -0.99 -0.43
C 0.25 0.05 0.33
C 0.22 0.05 1.84
C -1.01 0.85 2.26
S -1.22 2.14 0.99
C -0.51 1.09 -0.23
C -0.88 1.08 -1.56
C -0.20 0.19 -2.44
H 2.70 -1.62 0.06
H 1.77 -2.72 -1.09
H 1.13 0.55 2.20
H 0.20 -0.96 2.24
H -1.90 0.23 2.27
H -0.90 1.33 3.23
H -1.81 1.55 -1.85
H 0.86 0.34 -2.58
H -0.71 -0.07 -3.36
H 0.01 -0.85 -1.61

Product (Å), at -15.6 kcal/mol:
C 1.51 -2.15 -0.01
C 0.62 -1.28 -0.51
C 0.09 -0.15 0.22
C 0.37 0.06 1.68
C -0.74 0.96 2.22
S -1.22 2.04 0.84
C -0.67 0.83 -0.32
C -1.07 1.02 -1.72
C -0.24 0.89 -2.76
H 1.91 -2.05 0.99
H 1.87 -2.98 -0.61
H 1.35 0.55 1.79
H 0.41 -0.88 2.23
H -1.61 0.37 2.51
H -0.43 1.57 3.06
H -2.10 1.32 -1.89
H 0.80 0.65 -2.63
H -0.60 1.05 -3.77
H 0.27 -1.41 -1.53

Bond lengths, start to saddle to product (Å; atoms in order): C9–H19 1.09, 1.35, 2.67; C2–H19 2.58, 1.41, 1.08